Computed reactions, easiest found (gas phase, electronic energies; relative to separate molecules; products apart, ions in contact; closed-shell steps only; machine-learned potential)

From C=COC.COCCCl

| product | reaction energy (kcal/mol) | barrier (kcal/mol) |
|---|---|---|
| COC1CCC[O+]1C.[Cl-] | 2.6 ± 0.6 | 66.1 ± 0.6 |
| COCCCOCCCl | -21.1 ± 0.6 | 67.9 ± 2.1 |
| COCCCC(Cl)OC | -26.3 ± 0.6 | 68.4 ± 0.6 |
| CCC(OC)OCCCl | -29.9 ± 0.6 | 80.4 ± 0.7 |
| COC[C@@H](Cl)[C@H](C)OC | -23.3 ± 0.6 | 82.3 ± 0.6 |
| COC[C@@H](Cl)[C@@H](C)OC | -21.9 ± 0.6 | 84.7 ± 2.1 |
| COCC(CCCl)OC | -22.5 ± 0.6 | 85.0 ± 2.1 |
| COC(CCCCl)OC | -28.5 ± 0.6 | 85.3 ± 0.6 |
| COCCC(Cl)COC | -20.1 ± 0.6 | 92.2 ± 0.7 |

---

From C=CC(=C)C.CCCCl

| product | reaction energy (kcal/mol) | barrier (kcal/mol) |
|---|---|---|
| C=C/C(C)=C\CCC.Cl | -4.8 ± 0.6 | 51.6 ± 0.7 |
| C/C=C(/C)CC(Cl)CC | -23.1 ± 0.6 | 52.5 ± 2.1 |
| C/C=C(/C)CC(C)CCl | -22.3 ± 0.6 | 52.8 ± 2.1 |
| C/C=C(/C)CCCCCl | -20.7 ± 0.6 | 54.4 ± 2.1 |
| C=CC(C)(C)C(Cl)CC | -20.6 ± 0.6 | 54.5 ± 2.1 |
| C=CC(C)(C)C(C)CCl | -18.1 ± 0.6 | 87.3 ± 0.6 |
| C=C(C)[C@@H](C)[C@H](C)CCl | -20.7 ± 0.6 | 88.8 ± 0.7 |
| C=C(C)CCCCCCl | -19.5 ± 0.6 | 90.0 ± 0.7 |

---

From OCOC(=S)/N=C1/CN1

| product | reaction energy (kcal/mol) | barrier (kcal/mol) |
|---|---|---|
| OCO/C(S)=N/C1=NC1 | 2.6 ± 0.6 | 14.2 ± 0.6 |
| C=O.O=C(S)/N=C1/CN1 | 10.9 ± 0.6 | 23.8 ± 0.6 |
| C=C1N=C(OCO)SN1 | -22.7 ± 0.6 | 28.3 ± 0.6 |
| OCO.S=C=NC1=NC1 | 12.9 ± 0.6 | 37.4 ± 0.6 |
| O=CO.S=C=NC1CN1 | -18.3 ± 0.7 | 44.1 ± 0.7 |

---

From C/C=C(\C=O)N(O)CC

| product | reaction energy (kcal/mol) | barrier (kcal/mol) |
|---|---|---|
| C=C/C(=C\O)N(O)CC | 8.5 ± 0.6 | 38.3 ± 0.7 |
| C=C.CC/C(C=O)=N/O | 10.9 ± 0.6 | 52.0 ± 0.6 |
| CC=C=NCC.O=CO | -25.3 ± 0.6 | 55.7 ± 0.6 |
| C/C=N\C(C=O)=C\C.O | -25.9 ± 0.6 | 61.3 ± 0.6 |
| C=C/C(C=O)=N\CC.O | -23.2 ± 0.6 | 73.0 ± 0.8 |